Easiest calculated reactions found for CC(=O)C(C)Br, by partner (electronic energies, gas phase; relative to the pair in contact; products in contact; ±0.6 kcal/mol)

| partner | products | barrier (kcal/mol) | reaction energy (kcal/mol) |
|---|---|---|---|
| fluoride | C/C([O-])=C(/C)Br.F | 2.3 | 0.6 |
| nitrite | CC(=O)C(C)ON=O.[Br-] | 10.7 | -10.0 |
| cyanomethanide | C/C([O-])=C(\C)Br.CC#N | 11.0 | -11.1 |
| chloride | CC(=O)C(C)Cl.[Br-] | 11.6 | -5.4 |
| bromide | Br.C=CC(C)=O.[Br-] | 31.0 | 19.9 |